Isomers, calculated energies in kcal/mol (gas phase, no zero-point energy; best shapes found; machine-learned potential)

CC[C@@H]1CN[Si@@H](C)S1 < C[C@H]1[C@@H](S)CN[Si@H]1C < CC[SiH](C)NCC=S < C=N[Si@@H](C)[C@@H](C)CS
0.0, 19.8 ± 0.6, 35.3 ± 0.6, 37.5 ± 0.6

C=CC(=C)C(=C)C < C/C=C1\C=C(C)C1 < C=C[C@@]12C[C@]1(C)C2
0.0, 5.8 ± 0.3, 23.3 ± 0.3

N=C(CNC=O)/C(S)=C/Cl < N=C1CN[C@H](O)[C@H](Cl)C1=S < N=C1CNC(O)S/C1=C/Cl < N=C(CN)C(=S)C(Cl)C=O < N[C@]12CN1[C@H](O)[C@H](Cl)C2=S < N=C1CN2[C@H](O)[C@H](Cl)[C@]12S
0.0, 8.2 ± 0.7, 14.6 ± 0.7, 17.8 ± 0.7, 25.9 ± 0.7, 41.4 ± 0.7

CC#CC1CC(C)(C)CN1 < CC#CC(=N)CC(C)(C)C < CC#C/C=N/CC(C)(C)C < C[C@H]1C(=C=N)[C@H]1C(C)(C)C
0.0, 0.3 ± 0.7, 7.5 ± 0.7, 17.3 ± 0.7